Easiest reactions found, calculated (gas phase, no zero-point energy; products apart; closed-shell steps only)

**C/C(=C(\F)[SiH3])C(C)C**
* CC(=C=[SiH2])C(C)C.F, Ea = 74.9 ± 0.6 kcal/mol   ΔE = 35.4 ± 0.6 kcal/mol  (loss of hydrogen fluoride)
* C.C/C=C(\C)C(F)=[SiH2], Ea = 83.9 ± 2.1 kcal/mol   ΔE = 39.0 ± 0.6 kcal/mol  (loss of methane)
* C/C(=C\F)C(C)(C)[SiH3], Ea = 101.2 ± 0.6 kcal/mol   ΔE = 2.0 ± 0.6 kcal/mol
* CCC/C(C)=C(/F)[SiH3], Ea = 138.0 ± 0.8 kcal/mol   ΔE = 0.1 ± 0.6 kcal/mol

* * *

**CCC(C)C(=O)N=[N+]=[N-]**
* CCC(C)c1nnno1, Ea = 19.6 ± 0.6 kcal/mol   ΔE = 12.5 ± 0.6 kcal/mol  (ring closure (ring of 5))
* CCC(C)N=C=O.N#N, Ea = 26.0 ± 0.7 kcal/mol   ΔE = -54.7 ± 0.6 kcal/mol  (loss of nitrogen)
* CCC(C)=C=O.[N-]=[N+]=N, Ea = 58.6 ± 0.6 kcal/mol   ΔE = 36.2 ± 0.7 kcal/mol
* CCC(C)/N=N\N=C=O, Ea = 76.6 ± 0.7 kcal/mol   ΔE = 15.2 ± 0.6 kcal/mol  ([1,4] shift of a group)
* C/N=N\N=C=O.C=CC, Ea = 105.5 ± 0.6 kcal/mol   ΔE = 43.0 ± 0.6 kcal/mol  (loss of propene)

* * *

**C=C(CC)C(C)(N)SC**
* C=S.CC/C(C)=C(/C)N, Ea = 36.1 ± 0.6 kcal/mol   ΔE = 23.8 ± 0.6 kcal/mol
* C=C(CC)C(C)=N.CS, Ea = 43.6 ± 0.6 kcal/mol   ΔE = 13.9 ± 0.6 kcal/mol  (loss of methanethiol)

* * *

**C=C(C)NCNC**
* C=NC.CC(C)=N, Ea = 47.9 ± 0.5 kcal/mol   ΔE = 11.6 ± 0.5 kcal/mol
* CNCN=C(C)C, Ea = 63.5 ± 0.5 kcal/mol   ΔE = -1.7 ± 0.5 kcal/mol  ([1,3] hydrogen shift)

* * *

**CC#C/C=C(\C)SN**
* C=C=C=CC(C)SN, Ea = 78.0 ± 0.6 kcal/mol   ΔE = 15.2 ± 0.6 kcal/mol  ([1,5] hydrogen shift)

* * *

**CC(C=[N+]=[N-])CC[N+](=O)[O-]**
* C[C@@H]1CCN([O-])O[C@@H]1[N+]#N, Ea = 34.9 ± 2.1 kcal/mol   ΔE = 22.2 ± 2.1 kcal/mol  (ring closure (ring of 6))
* C[C@@H]1CCN([O-])O[C@H]1[N+]#N, Ea = 37.1 ± 2.1 kcal/mol   ΔE = 21.9 ± 2.1 kcal/mol  (ring closure (ring of 6))
* C=CC(C)C=[N+]=[N-].O=NO, Ea = 52.6 ± 0.7 kcal/mol   ΔE = 20.0 ± 0.7 kcal/mol
* C[C@@H]1C=NN[C@H]1C[N+](=O)[O-], Ea = 53.5 ± 0.7 kcal/mol   ΔE = -15.2 ± 0.7 kcal/mol
* C[C@@H]1C=NN[C@@H]([N+](=O)[O-])C1, Ea = 57.8 ± 0.7 kcal/mol   ΔE = -18.7 ± 0.7 kcal/mol
* CC(C=[N+]=[N-])CCON=O, Ea = 65.7 ± 0.7 kcal/mol   ΔE = 3.3 ± 0.7 kcal/mol  ([1,2] shift of a group)
* CC(C=[N+]=[N-])C/C=[N+](\[O-])O, Ea = 66.0 ± 0.7 kcal/mol   ΔE = 11.8 ± 0.7 kcal/mol  ([1,3] hydrogen shift)